Calculated reactions, lowest barriers found (gas phase, no zero-point energy; products apart; closed-shell steps only; machine-learned potential, ±0.7 kcal/mol)

# NC/C=N/OC(=O)CCO
→ N#CCN.O=C(O)CCO: barrier 38.8 kcal/mol; ΔE -33.9 kcal/mol
→ C=C(O)O/N=C/CN.C=O: barrier 49.5 kcal/mol; ΔE 43.3 kcal/mol  (loss of formaldehyde)
→ NC/C=N/O.O=C1CCO1: barrier 59.9 kcal/mol; ΔE 20.7 kcal/mol
→ N/C=C/NOC(=O)CCO: barrier 68.8 kcal/mol; ΔE 5.4 kcal/mol  ([1,3] hydrogen shift)
→ NCCN=O.O=C=CCO: barrier 84.8 kcal/mol; ΔE 52.3 kcal/mol

# O=CCC(=O)O/N=C/CO
→ O=C1C=COC(CO)NO1: barrier 34.5 kcal/mol; ΔE 2.4 kcal/mol
→ N#CCO.O=CCC(=O)O: barrier 37.5 kcal/mol; ΔE -31.5 kcal/mol

# O=C(CB(O)O)O/N=C/Oc1ccccc1
→ O=C=CB(O)O.O=NCOc1ccccc1: barrier 80.5 kcal/mol; ΔE 42.6 kcal/mol